Loss of isocyanic acid: 6 computed examples (gas phase, no zero-point energy; reactants and products apart; closed-shell steps only; ±0.6 kcal/mol)

(barrier, reaction energy; kcal/mol)
Br.NC(=O)CCF | Br.CCF.N=C=O | 62 | 15
CC(C#N)N=C=O | C=CC#N.N=C=O | 75 | 14
O=C=NC[C@@H]1CNP[C@@H]1Cl | C=C1CNPC1Cl.N=C=O | 76 | 18
COCC(C)C(=N)O | CCCOC.N=C=O | 86 | 5
C/C(CC(N)=O)=C1/CO1 | CC(C)=C1CO1.N=C=O | 86 | 16
CC#CC(C)(CC)C(N)=O | CC#CC(C)CC.N=C=O | 89 | 18